Easiest reactions found, calculated (gas phase, electronic energies; products apart; ±0.7 kcal/mol)

product, barrier, reaction energy (kcal/mol)

CC(=S)C(=O)C(=O)C(C)Cl
C=C1S[C@](O)([C@@H](C)Cl)C1=O	45.1	+0.9
C=C1S[C@]1(O)C(=O)[C@@H](C)Cl	51.6	+10.4
C/C(Cl)=C1\OC(C)(S)C1=O	52.4	+12.9
C=C(S)C(=O)C(=O)C(C)Cl	63.2	-0.7
C=CC(=O)C(=O)C(C)=S.Cl	64.7	+17.8
CC(=S)C(=O)/C(O)=C(\C)Cl	75.5	+3.9
C=C1SO[C@H]([C@H](C)Cl)C1=O	86.4	+10.0